Lowest calculated barriers found (gas phase, electronic energies; relative to separate molecules; products apart, ions in contact; closed-shell steps only)

CP(C)COCCC#N
1. C=CC#N.CP(C)CO; reaction energy 17.4 ± 0.6 kcal/mol; Ea = 62.9 ± 0.6 kcal/mol
2. C#N.C=COCP(C)C; reaction energy 26.4 ± 0.6 kcal/mol; Ea = 88.9 ± 2.1 kcal/mol  (loss of hydrogen cyanide)
3. C.CP1COCC1C#N; reaction energy 3.3 ± 0.6 kcal/mol; Ea = 102.8 ± 0.6 kcal/mol  (loss of methane)
4. CC(C#N)OCP(C)C; reaction energy 0.0 ± 0.6 kcal/mol; Ea = 103.4 ± 0.6 kcal/mol


O=C1CN2ON=C12
1. O=NC1=NCC1=O; reaction energy -42.4 ± 2.1 kcal/mol; Ea = 9.8 ± 0.5 kcal/mol  (ring opening)
2. N#CC(=O)CN=O; reaction energy -64.2 ± 0.5 kcal/mol; Ea = 24.7 ± 2.1 kcal/mol
3. N#CN1CC(=O)O1; reaction energy -75.1 ± 0.5 kcal/mol; Ea = 40.4 ± 0.5 kcal/mol


C1=CCC=C1.CC#CCOC
1. COCC1=C(C)[C@@H]2C=C[C@H]1C2; reaction energy -33.2 ± 0.4 kcal/mol; Ea = 21.1 ± 0.4 kcal/mol  ([4+2] cycloaddition)
2. C=C=C(COC)C1C=CCC1; reaction energy -19.1 ± 0.4 kcal/mol; Ea = 36.4 ± 0.5 kcal/mol  (addition)


C#N.COCc1ccco1
1. CO/C=C1/OC=CC1C=N; reaction energy 8.0 ± 0.7 kcal/mol; Ea = 43.4 ± 0.7 kcal/mol  (addition)
2. C=NC1C=CO/C1=C/OC; reaction energy 16.1 ± 0.7 kcal/mol; Ea = 49.2 ± 0.7 kcal/mol  (addition)
3. C=NC1C=CO/C1=C\OC; reaction energy 16.4 ± 0.7 kcal/mol; Ea = 51.8 ± 0.7 kcal/mol  (addition)


C[C@@H]1[C@@H](N)CO[C@@H]1N
1. C[C@@H](C=N)[C@@H](N)CO; reaction energy 9.2 ± 0.6 kcal/mol; Ea = 56.3 ± 0.6 kcal/mol
2. CO[C@H](N)[C@H](C)C=N; reaction energy 14.8 ± 0.6 kcal/mol; Ea = 101.9 ± 0.6 kcal/mol
3. CCC(N)OCC=N; reaction energy 14.6 ± 0.6 kcal/mol; Ea = 102.0 ± 0.6 kcal/mol


CC(F)O/C(F)=C(/N)F
1. C=CF.NC(F)C(=O)F; reaction energy -0.8 ± 0.6 kcal/mol; Ea = 43.8 ± 0.6 kcal/mol
2. CC(F)OC(F)=C=N.F; reaction energy 26.2 ± 0.6 kcal/mol; Ea = 61.5 ± 0.6 kcal/mol  (loss of hydrogen fluoride)


CC(=O)O.COC[SiH3]
1. COC[SiH2]OC(C)O; reaction energy -29.4 ± 0.6 kcal/mol; Ea = 33.5 ± 0.6 kcal/mol  (addition)
2. CC=O.COC[SiH2]O; reaction energy -15.7 ± 0.6 kcal/mol; Ea = 46.1 ± 0.6 kcal/mol
3. COC(C)(O)OC[SiH3]; reaction energy 1.3 ± 0.6 kcal/mol; Ea = 77.5 ± 0.6 kcal/mol


COC[SiH3].O=[O+][O-]
1. COC[SiH2]OOO; reaction energy -76.8 ± 0.5 kcal/mol; Ea = 15.3 ± 0.5 kcal/mol  (addition)
2. COCOOO[SiH3]; reaction energy -71.5 ± 0.5 kcal/mol; Ea = 16.9 ± 2.1 kcal/mol
3. OOOCOC[SiH3]; reaction energy -51.2 ± 0.5 kcal/mol; Ea = 20.7 ± 2.1 kcal/mol  (addition)


c1ccc(CCOCc2ccco2)cc1
1. C=Cc1ccccc1.OCc1ccco1; reaction energy 14.3 ± 0.6 kcal/mol; Ea = 73.1 ± 0.6 kcal/mol


C=[N+](C)[O-].COCC(C)C
1. CC(C)COCCN(C)O; reaction energy -21.9 ± 0.7 kcal/mol; Ea = 46.1 ± 0.7 kcal/mol  (addition)
2. C=N[O-].CC(C)C[O+](C)C; reaction energy 55.0 ± 0.7 kcal/mol; Ea = 68.3 ± 0.7 kcal/mol  (substitution at carbon)
3. CC(C)C=O.CCN(C)O; reaction energy -19.4 ± 0.7 kcal/mol; Ea = 89.9 ± 2.1 kcal/mol


C=CCOCN(C)C
1. C=CC.CN(C)C=O; reaction energy -15.3 ± 0.6 kcal/mol; Ea = 44.7 ± 0.6 kcal/mol  (loss of propene)
2. C=CCO.[CH]N(C)C; reaction energy 48.6 ± 0.6 kcal/mol; Ea = 54.8 ± 0.6 kcal/mol
3. C=C=C.CN(C)CO; reaction energy 25.2 ± 0.6 kcal/mol; Ea = 82.5 ± 0.6 kcal/mol
4. CN1CCCCOC1; reaction energy -18.7 ± 0.6 kcal/mol; Ea = 92.7 ± 0.6 kcal/mol


CN[C@@H](Br)[C@@](C)(O)Cl
1. C/[NH+]=C/C(C)(O)Cl.[Br-]; reaction energy 8.6 ± 0.6 kcal/mol; Ea = 15.9 ± 0.6 kcal/mol  (dissociation)
2. CNC(Br)C(C)=O.Cl; reaction energy 9.8 ± 0.6 kcal/mol; Ea = 37.1 ± 0.6 kcal/mol  (loss of hydrogen chloride)
3. CN/C(Br)=C(/C)O.Cl; reaction energy 21.6 ± 0.6 kcal/mol; Ea = 38.3 ± 0.6 kcal/mol  (loss of hydrogen chloride)